Isomers by computed energy, kcal/mol (gas phase, electronic energies; best shapes found)

isomer,energy
N=C1CSCCC1=O,0.0
COC1(C#N)CCS1,22.0 ± 0.6
N#CCOC1CCS1,22.3 ± 0.6
N=C(CO)C1=CCS1,25.9 ± 0.6
N=C1COC12CCS2,35.8 ± 0.6
NC1=C(CC=S)OC1,49.0 ± 0.6
N=C1C[O+]=C1CC[S-],76.3 ± 2.1

isomer,energy
C/N=C1\C[C@@H](C)[C@]1(Cl)OC,0.0
C/N=C1\C[C@@H](C)[C@@]1(Cl)OC,0.6 ± 0.7
C=CC(Cl)(OC)C(=C)NC,4.6 ± 0.7
C=CC1(Cl)OCC[C-]1[NH2+]C,47.1 ± 0.7

isomer,energy
COP(=O)(O)OCCO,0.0
COP1(O)(O)OCCO1,9.2 ± 0.6
COP1(O)(O)OCC1O,37.9 ± 0.6
COP1(O)(O)OC1CO,49.8 ± 0.6

isomer,energy
C=C1C(=O)[C@@](C)(S)C[Si@H]1F,0.0
C=C([SiH2]CC(C)=S)C(=O)F,47.9 ± 0.7
C=C1[SiH2]CC(C)(SF)C1=O,65.0 ± 0.7
C=C=C1O[SiH2]CC1(C)SF,68.4 ± 0.7
C=C([SiH2]CF)C(=O)C(C)=S,74.2 ± 0.7
C=C(C[SiH2]C(C)=C=O)SF,77.6 ± 0.7
C=C1[SiH2]C[C@@]2(SF)C[C@@]12O,84.7 ± 0.7

isomer,energy
CC[C@@H]1CN2NC(=S)S[C@]12C,0.0
CCC1=C(C)SC(=S)NNC1,4.0 ± 0.8
CCC1=C(C)SC(S)=NNC1,11.1 ± 0.8
CCC(CNN=C=S)C(C)=S,13.1 ± 0.8
C/C=C1/CNN[C@@]2(S)S[C@@]12C,20.0 ± 0.8
C=C=C(CC)CNNC(=S)S,30.6 ± 0.8
CCC1=C(C)SC([S-])N[NH+]=C1,36.0 ± 0.8

isomer,energy
C[C@@H]1NC[C@@H](Br)CO1,0.0
C/C=N/CC(Br)CO,10.1 ± 0.6
C/C=N\CC(Br)CO,13.5 ± 0.6
C=CNCC(Br)CO,15.0 ± 0.6
C=COCC(Br)CN,21.5 ± 0.6

isomer,energy
CS/N=C/CC=N,0.0
C/N=C/C/C=N\S,4.6 ± 2.1
CN[C@@H]1C[C@@H]1N=S,31.0 ± 2.1

isomer,energy
NC1(F)CCSC1,0.0
NCC1(F)CCS1,21.0 ± 0.5
N/C=C(\F)CCS,22.7 ± 0.5
N/C=C(/F)CCS,26.0 ± 0.5

isomer,energy
C=C1CN(C)CC(C)(C)C1O,0.0
C=C(C)C(O)C(C)(C)/C=N/C,9.0 ± 0.8
C=C(C=O)CN(C)CC(C)C,11.0 ± 0.8
C=CCN(C)CC(C)(C)C=O,16.5 ± 0.8
CN1C[C@@H]2CC[C@@](C)(C1)[C@@H]2O,76.8 ± 0.8
C#CCN(C)CC(C)(C)[CH-][OH2+],112.1 ± 0.8

isomer,energy
CN(CBF)NCF,0.0
BCN(C)NC(F)F,43.6 ± 0.6
[BH2-]=CN(C)[NH2+]C(F)F,86.6 ± 0.6